[R]C=O with phosphaethene (addition): calculated barriers for 5 substituents R (electronic energies, gas phase; relative to separate molecules; lowest routes found)

R = trimethylsilyl: C=P.C[Si](C)(C)C=O → C[Si](C)(C)C(=O)CP

| R | barrier (kcal/mol) | reaction energy (kcal/mol) |
|---|---|---|
| trimethylsilyl | 18.9 ± 0.6 | -33.4 ± 0.6 |
| H | 34.8 ± 0.3 | -33.0 ± 0.3 |
| difluoromethyl | 35.1 ± 0.5 | -31.9 ± 0.5 |
| trifluoromethyl | 35.3 ± 0.6 | -32.4 ± 0.6 |
| 4-pyridyl | 40.2 ± 0.7 | -30.8 ± 0.7 |